[1,3] hydrogen shift, calculated barrier and reaction energy (gas phase, no zero-point energy; closed-shell steps only; ±0.7 kcal/mol)

(barrier, reaction energy; kcal/mol)
COC(=O)C(C)OS(C)(=O)=O → C=S(=O)(O)OC(C)C(=O)OC: 71, 45
CCCC(=C=C(N)F)N=O → CCC/C(=C/C(=N)F)N=O: 48, -23
C=CC1(S)CCC(Br)=C=C1O → C=CC1(S)CCC(Br)=CC1=O: 23, -51
CS(=O)(=O)OCCc1cccs1 → C=S(=O)(O)OCCc1cccs1: 69, 48
CS(=O)(=O)OCCCN → C=S(=O)(O)OCCCN: 69, 50
CCC1=CCCC(F)N1 → C/C=C1/[CH-]CCC(F)[NH2+]1: 87, 70